Calculated reaction energies (gas phase, no zero-point energy; reactants and products apart; closed-shell steps only; ±0.7 kcal/mol)

Start: CNC(C)(C)B1CC1N
1. C/[NH+]=C(\C)[B-]1(C)CC1N; energy change -24.9 kcal/mol
2. C=[B-](C=[NH2+])C(C)(C)NC; energy change -16.9 kcal/mol
3. C=C(N)[BH-]1[NH+](C)C1(C)C; energy change -33.2 kcal/mol
4. C=C(N)BC(C)(C)NC; energy change -18.9 kcal/mol
5. C[NH+]1[BH-](CC=N)C1(C)C; energy change -32.3 kcal/mol

* * *

Start: C[C@H](O)C[C@@H]1OCNC1=O
1. C[C@H](O)C[C@@H]1OCN=C1O; energy change 7.9 kcal/mol
2. C/C=C/C1OCNC1=O.O; energy change 16.6 kcal/mol
3. CC(O)/C=C/C(=O)NCO; energy change 5.2 kcal/mol
4. C=NC(=O)[C@@H](O)C[C@H](C)O; energy change 16.1 kcal/mol
5. C[C@H](O)C[C@@H](C=O)OC=N; energy change 19.9 kcal/mol
6. CC1OCNC1=O.CC=O; energy change 15.1 kcal/mol
7. C=NC=O.CC(O)CC=O; energy change 37.3 kcal/mol

* * *

Start: C/C(CO)=N\N.CCC(=N)CS
1. CCC(N)(CS)OC/C(C)=N/N; energy change -13.4 kcal/mol
2. CCC(N)(CS)N(N)/C(C)=C\O; energy change -0.1 kcal/mol
3. C/C=C(/CS)NC(C)(CO)NN; energy change -2.6 kcal/mol
4. CC(=N)CO.CCC(=N)CSN; energy change -12.8 kcal/mol

* * *

Start: CO/C(F)=C(\Br)C(C)N
1. C[C@H](N)[C@](C)(Br)C(=O)F; energy change -37.2 kcal/mol
2. C[C@H](N)[C@@](C)(Br)C(=O)F; energy change -36.5 kcal/mol
3. CC=N.CO/C(F)=C\Br; energy change 22.3 kcal/mol

* * *

Start: CON1[C@@H](C)SCC[C@H]1O
1. CONC(C)SCCC=O; energy change 14.7 kcal/mol
2. CO[C@@H](C)N1SCC[C@H]1O; energy change -18.9 kcal/mol
3. CC1=NC(O)CCS1.CO; energy change -24.9 kcal/mol
4. CC1N=C(O)CCS1.CO; energy change -29.6 kcal/mol

* * *

Start: CNCSC1CN1C
1. C=NC.CN1CC1S; energy change 19.9 kcal/mol
2. C=NCCSCNC; energy change -12.2 kcal/mol
3. C/N=C(/C)SCNC; energy change -23.2 kcal/mol
4. CN1CC1[NH+](C)C[S-]; energy change 19.5 kcal/mol

* * *

Start: CNC1CB(SS)C(C)=CO1
1. C/N=C/CB(SS)/C(C)=C\O; energy change 6.4 kcal/mol
2. C/N=C\CB(SS)/C(C)=C\O; energy change 18.4 kcal/mol
3. CN/C=C/B(SS)C(C)C=O; energy change 2.6 kcal/mol
4. C=C(C)B(CC(=O)NC)SS; energy change -10.5 kcal/mol
5. CC(C)(C=O)B(CC=N)SS; energy change 7.1 kcal/mol

* * *

Start: C/N=C/C(O)S.O=C1NCC1F
1. CN[C@H](OC1=NC[C@H]1F)[C@H](O)S; energy change 3.6 kcal/mol
2. C/N=C/C(O)SC(=O)NCCF; energy change -32.9 kcal/mol